Lowest calculated barriers found (electronic energies, gas phase; relative to separate molecules; closed-shell steps only; from a machine-learned potential)

reaction, barrier, reaction energy (eV)
CC1CP(C)N1.CO[Si]1(O)C=C1 >> CO[Si@]1(O)[C@H]2[C@H](C)CP(C)N[C@H]21  2.70 ± 0.09  -1.53 ± 0.04